Loss of ketene, calculated (electronic energies, gas phase; products apart; closed-shell steps only)

(reaction energy, barrier; kcal/mol)
C=C(O)OC(C)CC=S | C=C=O.CC(O)CC=S | 13.1 ± 0.6 | 45.8 ± 0.7
C#COC(O)/C=N/C | C=C=O.CN=C=CO | 3.5 ± 0.6 | 47.5 ± 0.6
C=C1O[C@@](C)(O)N2O[C@H]12 | C/C(O)=N\C=O.C=C=O | -35.0 ± 0.6 | 52.7 ± 2.1
Cc1ccc(C(=O)CCC=O)cc1 | C=C(O)c1ccc(C)cc1.C=C=O | 34.6 ± 0.5 | 78.8 ± 0.6
CC(=O)NC(=O)CCC(=O)CCl | C=C=O.NC(=O)CCC(=O)CCl | 33.9 ± 0.8 | 82.6 ± 0.8
CC(=O)CC(=O)CCC(=O)CC#N | C=C=O.CC(=O)CCC(=O)CC#N | 27.6 ± 0.9 | 92.2 ± 0.9